Computed reactions and their energies (gas phase, no zero-point energy; closed-shell steps only; ±0.6 kcal/mol)

reaction, reaction energy (kcal/mol)
CCC1=CCCS1(=O)=O >> CCC1=S(=O)(O)CC=C1  46.7
CCC1=CCCS1(=O)=O >> CCC1=CCC=S1(=O)O  44.4
CCC1=CCCS1(=O)=O >> C=CC1(CC)OS1(=C)=O  77.9
CCC1=CCCS1(=O)=O >> CCOS1(=O)=C=CCC1  68.5
CCC1=CCCS1(=O)=O >> O=S1(O)=C2CCC2CC1  62.5
NC1=CCCS1(=O)=O >> N=C=CCCS(=O)O  26.6
NC1=CCCS1(=O)=O >> NC1=S(=O)(O)CC=C1  51.3
NC1=CCCS1(=O)=O >> O=S1([O-])=C2[NH2+]C2CC1  58.3
NC1=CCCS1(=O)=O >> C/C=C\C(N)=S(=O)=O  22.2
NC1=CCCS1(=O)=O >> N[C@@]12CC[C@@H]1S2(=O)=O  39.4
NC1=CCCS1(=O)=O >> NC1=CCC=S1(=O)O  45.1
O=S1(=O)CCC=C1C1CCC1 >> O=S1(O)=CCC=C1C1CCC1  44.4
O=S1(=O)CCC=C1C1CCC1 >> O=S1(=O)CCC[C@@]12[C@@H]1CC[C@@H]12  10.9
O=S1(=O)CCC=C1C1CCC1 >> C/C=C\C1(C2CCC2)OS1=O  25.8
O=S1(=O)CCC=C1c1ccc(F)cc1 >> O=S1(=O)[C@@H]2CC[C@@]21c1ccc(F)cc1  39.9
NCC1=CCCS1(=O)=O >> NCC1=S(=O)(O)CC=C1  45.6
NCC1=CCCS1(=O)=O >> NCC1=CCC=S1(=O)O  44.1
NCC1=CCCS1(=O)=O >> O=S12(O)CCC=C1CN2  57.2
CC(=O)OC1=CCCS1(=O)=O >> CC12OC3=S(=O)(CCC3O1)O2  55.8
CC(=O)OC1=CCCS1(=O)=O >> C=C(O)OC1=CCCS1(=O)=O  25.5
CC(=O)OC1=CCCS1(=O)=O >> CC(=O)OC1=S(=O)(O)CC=C1  44.0
CC(=O)OC1=CCCS1(=O)=O >> CC(=O)OC1=CCC=S1(=O)O  43.9
CC(=O)OC1=CCCS1(=O)=O >> O=C1CC2CCS(=O)(O)=C2O1  37.8